Easiest reactions found, calculated (gas phase, no zero-point energy; products apart)

product, barrier, reaction energy (kcal/mol)

Start: CC(=O)OCPC(F)Br
C=PC(F)Br.CC(=O)O	40.1 ± 0.6	12.9 ± 0.6
Br.CC(=O)OC/P=C\F	49.0 ± 0.6	20.4 ± 0.7
Br.CC(=O)OC/P=C/F	51.8 ± 0.6	19.6 ± 0.7
CC(=O)OC/P=C\Br.F	58.7 ± 0.6	9.9 ± 0.6
CC(=O)OC/P=C/Br.F	59.9 ± 0.6	10.6 ± 0.6
C[C@H]1OCP([C@H](F)Br)O1	73.8 ± 0.6	-3.4 ± 0.6
C=C(O)OCPC(F)Br	75.5 ± 0.6	28.8 ± 0.6

Start: C=C=C(C#CC)C=O
C#C/C(C#CC)=C\O	42.3 ± 0.4	5.4 ± 0.3
C=C1C2=COC(C)=C12	59.5 ± 0.4	23.7 ± 0.4
C=C1C2=C=C(C)OC12	63.4 ± 0.3	62.2 ± 0.3
C#CC(=C=CC)C=O	68.7 ± 0.3	3.1 ± 0.3
C=C1C(C)=C=C1C=O	73.2 ± 2.1	52.8 ± 2.1